Isomers, calculated energies in eV (gas phase, no zero-point energy; best shapes found; machine-learned potential)

isomer,energy
O=C=CCC=O,0.00
O=C=C/C=C/O,0.30 ± 0.01
O=C1C=CC1O,0.51 ± 0.01
OC#C/C=C/O,1.54 ± 0.01

isomer,energy
C=C1C=C(C)C(C)=C1O,0.00
C=C1[C@@H]2C(C)=C(C)[C@]12O,2.67 ± 0.02
C=C1[C@@]2(O)[C@@H]3[C@@]2(C)[C@]13C,3.02 ± 0.02

isomer,energy
C=NC1CC(=O)N(SC=O)N1,0.00
O=CSN1NC=NCC12CO2,1.27 ± 0.03
C1=N[C@@H]2NN(SCO2)[C@@]12CO2,1.62 ± 0.04

isomer,energy
C=C/C=C\C(=O)O,0.00
O=C=C/C=C/CO,1.15 ± 0.01
C=CC(O)C=C=O,1.31 ± 0.01
O=C=CCC1CO1,1.76 ± 0.01
O=C1[C@@H]2[C@H](CO)[C@H]12,2.20 ± 0.01
O/C=C/C1C=C1O,2.88 ± 0.01

isomer,energy
C=CC1=C(F)C(=O)N1,0.00
C=CC(=N)C(F)=C=O,0.19 ± 0.02
O=C1NCC=C=C1F,0.53 ± 0.02
O=C/C(F)=C1/C=CN1,0.66 ± 0.02
O=C=C(F)C1=CCN1,1.12 ± 0.02
O=C1C(F)=C2NCC12,1.51 ± 0.03
O=C/C(F)=C1/C2CN12,1.63 ± 0.02
O[C]/C(F)=C1\C=CN1,3.00 ± 0.02

isomer,energy
C=C(C)C1CC(=O)CC(C)=N1,0.00
C=C1CC(C(=C)C)N=C(C)O1,0.40 ± 0.03
C=C(C)/C=N/C1(C)CC(=C)O1,1.24 ± 0.03
C=C1O[C@@]2(C)[C@@H]1N2C=C(C)C,2.54 ± 0.03

isomer,energy
CC1=C(S)C(C)CC1,0.00
C/C=C(C)/C(S)=C\C,0.81 ± 0.02
C=C/C(S)=C(/C)CC,0.82 ± 0.02
C=C(C)/C(S)=C\CC,0.86 ± 0.02
CCC1(C)CC=C1S,1.10 ± 0.02

isomer,energy
CCC1OCC/C1=C\C=O,0.00
CCOC(C#CC=O)CC,1.53 ± 0.02
CCO[C@@H]1C(=C=CO)[C@H]1C,2.60 ± 0.02

isomer,energy
CC(N)N(C)C(N)=O,0.00
CC(N)N(C)C(=N)O,0.66 ± 0.02
CO/C(N)=N/C(C)N,0.74 ± 0.02
CC(N)[NH+](C)C(=N)[O-],1.11 ± 0.02

isomer,energy
CCC1(C)CC(=O)C1=O,0.00
CCC(C)(C=O)C=C=O,0.05 ± 0.02
CCC1(C)C=C(O)C1=O,0.21 ± 0.02
CC/C(C)=C\C(O)=C=O,0.78 ± 0.02
C/C=C(/C)CC(O)=C=O,0.85 ± 0.02
C=C(CC)CC(O)=C=O,0.93 ± 0.02